Isomers by computed energy, eV (gas phase, no zero-point energy; best shapes found; ±0.02 eV)

CCC(C)(C)SB(C)S < CCC(C)(C)SBSC < C[BH-]1S[S+]1CC(C)(C)C < CCC(C)(C)[S+]1S[BH-]1C
0.00, 0.40, 1.07, 1.08

PN1COCC1=S < C=C(S)N(P)C=O < PN1CO[C@H]2S[C@H]21 < C=NC(=S)COP < PN1COC=C1S < P/N=C/OCC=S < COCC(=S)N=P
0.00, 0.11, 0.69, 0.83, 0.87, 0.88, 1.17

CC1(C(=O)C#N)CO1 < C=C(C#CN=O)CO < CC1=C=C=NOCO1 < CC1(C#CN=O)CO1 < ON=C=C1CC12CO2
0.00, 3.34, 3.57, 3.85, 4.09

CN(N)/C=N/C#N < CN(C#N)/C=N/N < C/N=C/N(N)C#N < CN1C(=N)C1N=N < CN(C#N)/[C-]=N/[NH3+]
0.00, 0.31, 0.45, 1.89, 2.22

C[C@]1(Cl)CCC[C@@H]1O < CCCC(C)(Cl)C=O ≈ CC(Cl)CCCC=O
0.00, 0.25, 0.25

CC(=O)[C@H]1OCC[C@H]1C < CC(=O)/C=C(/C)CCO < C=C[C@@H](C)[C@H](O)C(C)=O < C=C(O)[C@H]1OCC[C@H]1C ≈ C/C(O)=C1\OCCC1C < C[C@@]1(O)C[C@@H]2CCO[C@@H]21
0.00, 0.24, 0.27, 0.42, 0.42, 0.50

Fc1coc2c1SCO2 < C=[S+]c1c(F)coc1[O-] < FC1=COC2(CO2)C1=S < FC1=COC2OC=[S+][C-]12
0.00, 0.17, 0.47, 1.56

CC([O-])C#N < C[C-](O)C#N < [CH2-]C(O)C#N
0.00, 0.87, 1.13

C[C@H]1O[C@@]1(N)C(=N)Cl < CC1ONC(Cl)=C1N < C/C=C(N)\C(Cl)=[NH+]/[O-]
0.00, 1.05, 1.36

CC1(F)COCCO1 < CC1(CF)OCCO1 < C=COC(C)(O)CF < C/C(=C\F)OCCO < C=C(CF)OCCO
0.00, 0.24, 0.55, 0.94, 0.98